Easiest reactions found, calculated (gas phase, no zero-point energy; reactants and products apart; closed-shell steps only; machine-learned potential)

**CP(C)CS(=O)(=O)Cl.NN**
  CP(C)CS(=O)(=O)NN.Cl   activation energy 18 ± 1 kcal/mol, energy change -11 ± 1 kcal/mol
  CP(C)CS(=O)(O)=NN.Cl   activation energy 53 ± 1 kcal/mol, energy change 21 ± 1 kcal/mol


**CC#CP(C)C.O/N=C(\SN=S)N1SS1**
  C=C=C(SNS/C(=N\O)N1SS1)P(C)C   activation energy 13 ± 1 kcal/mol, energy change -22 ± 1 kcal/mol


**O.O=S(=O)(Cl)CF**
  Cl.O=S(=O)(O)CF   activation energy 43 ± 1 kcal/mol, energy change -7 ± 1 kcal/mol
  O=S(O)(O)(Cl)CF   activation energy 49 ± 1 kcal/mol, energy change 38 ± 1 kcal/mol
  O=S(O)Cl.OCF   activation energy 59 ± 1 kcal/mol, energy change -2 ± 1 kcal/mol


**CC(=O)N(C)Cc1cccs1**
  C=C1SC=CC1O/C(C)=N/C   activation energy 65 ± 1 kcal/mol, energy change 37 ± 1 kcal/mol
  C=C(O)N(C)Cc1cccs1   activation energy 65 ± 1 kcal/mol, energy change 25 ± 1 kcal/mol
  C=C1CC=CS1.C=NC(C)=O   activation energy 70 ± 1 kcal/mol, energy change 46 ± 1 kcal/mol
  CN1CC2(CC=CS2)CC1=O   activation energy 81 ± 2 kcal/mol, energy change 0 ± 1 kcal/mol


**C/C=C1\CO[Si@H]2CO[C@@]12CF**
  C=C1OC[SiH](F)OC/C1=C\C   activation energy 20 ± 1 kcal/mol, energy change -56 ± 1 kcal/mol
  C/C=C1\CO[SiH](CO)\C1=C/F   activation energy 57 ± 1 kcal/mol, energy change -12 ± 1 kcal/mol
  C/C=C1\CO[SiH2]CO\C1=C/F   activation energy 67 ± 1 kcal/mol, energy change 4 ± 1 kcal/mol
  CCC1=C(CF)[SiH](C=O)OC1   activation energy 72 ± 1 kcal/mol, energy change -18 ± 1 kcal/mol
  C/C=C1\CO[Si@@]2(C)O[C@@]12CF   activation energy 78 ± 2 kcal/mol, energy change -31 ± 1 kcal/mol


**C=C/C=C/OC.CC(=O)CS(=O)(=O)Cl**
  CO[C@H]1C=CCO[C@]1(C)CS(=O)(=O)Cl   activation energy 32 ± 1 kcal/mol, energy change -17 ± 1 kcal/mol
  COC/C=C\CC(C(C)=O)S(=O)(=O)Cl   activation energy 55 ± 1 kcal/mol, energy change -16 ± 1 kcal/mol